Calculated start, saddle point and product (gas phase, electronic energies; ±0.5 kcal/mol)

CO[C@]1(Cl)N[C@@H]1C → COC1=NC1C.Cl (loss of hydrogen chloride)

15
reactant, positions in Å
C -2.237 0.274 -0.471
O -0.964 -0.259 -0.832
C -0.232 -0.656 0.236
Cl -0.798 -2.193 0.944
N 0.204 0.353 1.166
C 1.203 -0.362 0.308
C 1.890 0.462 -0.736
H -2.860 -0.501 -0.028
H -2.688 0.630 -1.390
H -2.108 1.097 0.231
H 0.215 -0.016 2.110
H 1.800 -1.113 0.808
H 2.691 1.046 -0.288
H 2.319 -0.182 -1.504
H 1.182 1.139 -1.205

15
transition state, 32 kcal/mol above the reactant
C -2.485 -0.037 -0.389
O -1.169 -0.283 -0.978
C -0.190 -0.121 -0.205
Cl -0.836 -2.093 1.581
N 0.170 0.500 0.896
C 1.220 -0.231 0.030
C 2.261 0.629 -0.618
H -2.661 -0.858 0.305
H -3.169 -0.026 -1.226
H -2.464 0.920 0.127
H -0.141 0.010 1.752
H 1.498 -1.207 0.413
H 3.070 0.820 0.084
H 2.673 0.116 -1.485
H 1.839 1.579 -0.937

15
product, +13 kcal/mol relative to the reactant
C -2.338 -0.186 -0.571
O -1.102 -0.239 -1.318
C -0.058 -0.335 -0.538
Cl -1.539 -0.362 3.272
N 0.250 -0.387 0.679
C 1.366 -0.422 -0.429
C 2.273 0.766 -0.551
H -2.435 -1.080 0.039
H -3.127 -0.135 -1.311
H -2.345 0.694 0.066
H -0.672 -0.394 2.301
H 1.830 -1.395 -0.543
H 3.073 0.708 0.184
H 2.724 0.800 -1.542
H 1.720 1.690 -0.391

Changing bonds at start, saddle and product (Å; atoms numbered as listed): C3–Cl4 1.78, 2.74, 4.09; N5–H11 1.01, 1.03, 1.87; Cl4–H11 2.67, 2.22, 1.30